Easiest reactions found, calculated (gas phase, no zero-point energy; relative to separate molecules; products apart, ions in contact)

From CC(=C=C=C=N)SCO
* C=O.CC(=S)C=C=C=N, reaction energy 9.7 ± 0.6 kcal/mol; activation energy 38.1 ± 0.6 kcal/mol  (loss of formaldehyde)
* C=O.CC(S)=C=C=C=N, reaction energy 20.6 ± 0.6 kcal/mol; activation energy 54.7 ± 0.7 kcal/mol  (loss of formaldehyde)
* C=C(C#CC=N)SCO, reaction energy -8.3 ± 0.6 kcal/mol; activation energy 59.2 ± 0.6 kcal/mol  ([1,5] hydrogen shift)
* CC(=C=C1C=N1)SCO, reaction energy 23.8 ± 0.7 kcal/mol; activation energy 59.4 ± 0.7 kcal/mol
* CC1=C(C(=C=N)CO)S1, reaction energy 3.5 ± 0.7 kcal/mol; activation energy 60.7 ± 0.6 kcal/mol
* CC(=S)C#CC(=N)CO, reaction energy -18.5 ± 0.6 kcal/mol; activation energy 64.9 ± 2.1 kcal/mol  ([1,5] shift of a group)

---

From C=C(C)ON(CC)CS
* C=C(C)O[NH+](CC)C[S-], reaction energy 21.2 ± 0.6 kcal/mol; activation energy 30.4 ± 0.6 kcal/mol  ([1,3] hydrogen shift)
* CC(C)=O.CC/N=C/S, reaction energy -33.3 ± 0.6 kcal/mol; activation energy 31.3 ± 0.7 kcal/mol  (loss of acetone)
* C/C=N/CS.CC(C)=O, reaction energy -31.1 ± 0.6 kcal/mol; activation energy 32.2 ± 0.7 kcal/mol  (loss of acetone)
* C/C=N\CS.CC(C)=O, reaction energy -28.2 ± 0.6 kcal/mol; activation energy 33.1 ± 0.7 kcal/mol  (loss of acetone)
* CC(C)=O.CC/N=C\S, reaction energy -33.2 ± 0.6 kcal/mol; activation energy 33.6 ± 0.6 kcal/mol  (loss of acetone)

---

From CC(S)C(=S)C#CP
* C[C@H]1S[C@]1(S)C#CP, reaction energy 4.2 ± 0.6 kcal/mol; activation energy 34.0 ± 0.6 kcal/mol
* CC(S)C(S)=C=C=P, reaction energy 3.9 ± 0.6 kcal/mol; activation energy 36.3 ± 0.6 kcal/mol  ([1,5] hydrogen shift)
* CC(S)C1=C(C=P)S1, reaction energy 12.2 ± 0.6 kcal/mol; activation energy 44.3 ± 0.6 kcal/mol
* CC=S.PC=C=C=S, reaction energy 28.5 ± 0.6 kcal/mol; activation energy 47.4 ± 0.6 kcal/mol
* C[C@H]1S[C@H](P)C2=C1S2, reaction energy 25.4 ± 0.6 kcal/mol; activation energy 57.9 ± 0.6 kcal/mol
* C[C@H]1S[C@@H](P)C2=C1S2, reaction energy 24.8 ± 0.6 kcal/mol; activation energy 59.3 ± 0.6 kcal/mol
* CC1SC(P)=C=C1S, reaction energy 17.5 ± 0.6 kcal/mol; activation energy 62.3 ± 0.7 kcal/mol

---

From C/C=C(\Br)NC.C=C(CO)N=N
* CN[C@]1(Br)NN=C(CO)C[C@H]1C, reaction energy -54.8 ± 0.8 kcal/mol; activation energy 21.3 ± 0.8 kcal/mol  ([4+2] cycloaddition)
* C/C=C(\Br)N(C)C/C(CO)=N\N, reaction energy -22.6 ± 0.8 kcal/mol; activation energy 38.7 ± 0.9 kcal/mol  (addition)
* C=C(CO)N=[N-].CC/C(Br)=[NH+]\C, reaction energy 30.5 ± 2.2 kcal/mol; activation energy 41.6 ± 0.8 kcal/mol  (hydrogen transfer between molecules)

---

From C=C=C(C)[SiH2]C=C
* C=C/[SiH]=C(\C)C=C, reaction energy 7.1 ± 0.5 kcal/mol; activation energy 52.9 ± 0.5 kcal/mol  ([1,3] hydrogen shift)
* CC1=C=CCC[SiH2]1, reaction energy -2.4 ± 0.5 kcal/mol; activation energy 57.9 ± 0.5 kcal/mol

---

From CSC(F)OCNNCl
* CSC(F)OCN=N.Cl, reaction energy -4.8 ± 0.6 kcal/mol; activation energy 15.1 ± 0.6 kcal/mol  (loss of hydrogen chloride)
* CNNCl.CSC(=O)F, reaction energy -10.4 ± 0.6 kcal/mol; activation energy 64.8 ± 0.6 kcal/mol
* CF.S=COCNNCl, reaction energy 18.6 ± 0.6 kcal/mol; activation energy 86.0 ± 0.7 kcal/mol  (loss of fluoromethane)